Computed reactant, transition state and product (gas phase, no zero-point energy; machine-learned potential, ±2 kJ/mol)

Br[C@@H]1O[C@@H]2S[C@@H]2S1 → O=CS/C=C/SBr

Start (Å)
Br 0.224 2.217 1.581
C 0.867 1.018 0.151
O -0.089 0.842 -0.836
C -0.808 -0.338 -0.685
S -1.734 -0.684 0.838
C -0.144 -1.312 0.202
S 1.380 -0.603 0.774
H 1.710 1.554 -0.266
H -1.277 -0.616 -1.616
H -0.092 -2.362 -0.050

Saddle point (Å), 185 kJ/mol above the start
Br -0.179 1.883 1.948
C 1.029 0.964 -0.193
O 0.208 0.959 -1.111
C -1.007 -0.615 -0.690
S -1.655 -0.388 0.797
C -0.078 -1.296 0.189
S 1.491 -0.595 0.542
H 1.700 1.795 -0.001
H -1.345 -0.619 -1.709
H -0.128 -2.367 0.321

Product (Å), -15 kJ/mol from the start
Br -2.629 0.926 2.755
C 1.497 0.482 -1.583
O 0.503 1.119 -1.794
C -0.773 -0.062 0.561
S -2.312 -0.586 1.197
C 0.200 -0.974 0.435
S 1.746 -0.776 -0.362
H 2.428 0.604 -2.155
H -0.697 0.950 0.194
H 0.073 -1.967 0.847

Changing bonds at start, saddle and product (Å; atoms numbered as listed): Br1–C2 1.97, 2.62, 6.00; O3–C4 1.39, 2.03, 2.93; S5–C6 1.82, 1.92, 2.65; Br1–S5 3.58, 2.94, 2.19


CSN(C(=O)O)N(C)C → CSNN(C)C.O=C=O (loss of carbon dioxide)

Start (Å)
O 0.882 -2.582 -1.030
C 0.057 -2.035 -0.120
O -0.807 -2.660 0.415
N 0.309 -0.672 0.131
N -0.476 -0.079 1.123
C -1.385 0.914 0.585
C 0.347 0.438 2.201
S 1.397 0.237 -0.802
C 0.443 0.618 -2.289
H 1.556 -1.930 -1.274
H -1.978 0.462 -0.206
H -2.054 1.232 1.382
H -0.862 1.798 0.196
H -0.311 0.794 2.990
H 0.991 1.267 1.877
H 0.964 -0.366 2.592
H 1.146 1.082 -2.980
H -0.366 1.308 -2.075
H 0.059 -0.298 -2.731

Saddle point (Å), 155 kJ/mol above the start
O 0.752 -2.813 -0.450
C -0.127 -1.924 -0.706
O -1.185 -1.858 -1.252
N 0.595 -0.708 -0.015
N -0.112 -0.284 1.149
C -1.222 0.603 0.827
C 0.820 0.332 2.081
S 1.290 0.483 -1.104
C -0.024 0.826 -2.290
H 1.271 -1.779 0.109
H -1.859 0.126 0.088
H -1.791 0.759 1.741
H -0.874 1.575 0.459
H 0.272 0.568 2.990
H 1.257 1.253 1.679
H 1.611 -0.373 2.319
H 0.456 1.481 -3.018
H -0.863 1.344 -1.838
H -0.356 -0.082 -2.782

Product (Å), -37 kJ/mol from the start
O 0.206 -3.235 0.948
C -0.884 -2.902 0.723
O -1.986 -2.623 0.495
N 0.623 -0.486 -0.399
N -0.068 -0.197 0.812
C -1.208 0.653 0.527
C 0.790 0.378 1.839
S 1.494 0.803 -1.170
C 0.439 1.019 -2.608
H 1.276 -1.233 -0.196
H -1.835 0.163 -0.214
H -1.776 0.785 1.446
H -0.907 1.642 0.157
H 0.207 0.505 2.749
H 1.202 1.348 1.540
H 1.608 -0.312 2.046
H 0.908 1.785 -3.223
H -0.555 1.349 -2.315
H 0.375 0.090 -3.169

Changing bonds at start, saddle and product (Å; atoms numbered as listed): O1–H10 0.97, 1.28, 2.54; C2–N4 1.41, 1.57, 3.06; N4–H10 2.26, 1.27, 1.01